Computed reactant, transition state and product (gas phase, electronic energies; from a machine-learned potential, ±0.03 eV)

C=C1C(=O)CCCC1N → C=CCC(=O)/C(C)=C/N

Reactant (Å):
C 2.289 0.669 0.191
C 1.100 0.064 0.208
C 0.959 -1.310 -0.373
O 1.897 -1.934 -0.824
C -0.453 -1.842 -0.373
C -1.393 -0.795 -0.979
C -1.287 0.576 -0.276
C -0.164 0.659 0.772
N 0.066 2.005 1.279
H 3.134 0.161 -0.252
H 2.426 1.646 0.631
H -0.475 -2.777 -0.927
H -0.742 -2.053 0.659
H -2.417 -1.165 -0.939
H -1.144 -0.686 -2.034
H -1.095 1.356 -1.017
H -2.229 0.834 0.212
H -0.455 0.052 1.635
H 0.240 2.635 0.504
H -0.768 2.342 1.744

Transition state (Å), 3.09 eV above it:
C 1.437 0.506 -0.851
C 1.133 -0.027 0.457
C 0.938 -1.479 0.292
O 1.630 -2.416 0.590
C -0.447 -1.774 -0.496
C -1.093 -0.557 -0.982
C -1.357 0.399 0.091
C -0.028 0.633 1.093
N 0.176 2.038 1.386
H 2.236 0.007 -1.392
H 1.522 1.588 -0.920
H -0.239 -2.536 -1.243
H -1.015 -2.228 0.322
H -1.466 -0.442 -1.987
H 0.424 0.223 -1.412
H -1.701 1.367 -0.267
H -2.085 0.005 0.801
H -0.279 0.139 2.028
H 0.371 2.563 0.545
H -0.668 2.429 1.786

Product (Å), at 0.33 eV:
C 2.397 0.691 -0.503
C 1.069 0.203 -0.005
C 0.613 -1.125 -0.421
O 1.278 -1.814 -1.178
C -0.735 -1.658 0.060
C -1.870 -1.089 -0.739
C -2.970 -0.553 -0.212
C 0.297 0.982 0.784
N 0.667 2.218 1.235
H 2.858 -0.077 -1.118
H 3.074 0.923 0.322
H -0.685 -2.736 -0.093
H -0.891 -1.471 1.122
H -1.761 -1.138 -1.817
H 2.291 1.592 -1.111
H -3.762 -0.167 -0.837
H -3.109 -0.497 0.860
H -0.671 0.649 1.129
H 1.447 2.669 0.791
H -0.049 2.832 1.574

Bond lengths, start to saddle to product (Å; atoms in order): C6–H15 1.09, 1.76, 4.96; C7–C8 1.54, 1.68, 3.74; C1–H15 4.31, 1.19, 1.09


CC#C/N=C\OCOC → COCC(C)=C=NC=O ([1,5] shift of a group)

Reactant (Å):
C -3.382 0.043 0.352
C -2.222 -0.116 -0.519
C -1.231 -0.240 -1.199
N -0.243 -0.344 -2.104
C 0.971 -0.641 -1.879
O 1.650 -0.933 -0.753
C 1.036 -0.757 0.529
O 0.921 0.574 0.870
C 2.175 1.196 1.098
H -4.299 -0.234 -0.165
H -3.294 -0.574 1.244
H -3.475 1.079 0.669
H 1.640 -0.704 -2.727
H 0.041 -1.182 0.533
H 1.709 -1.289 1.204
H 2.761 1.249 0.181
H 2.742 0.652 1.857
H 1.965 2.199 1.455

Transition state (Å), 1.92 eV above it:
C -2.762 0.330 0.128
C -1.706 -0.041 -0.811
C -0.841 -0.301 -1.630
N 0.053 -0.600 -2.566
C 1.312 -0.512 -2.179
O 1.745 -0.201 -1.034
C 0.329 -0.842 0.869
O 0.368 0.236 1.534
C 1.663 0.893 1.669
H -3.748 0.136 -0.291
H -2.690 -0.240 1.059
H -2.708 1.387 0.391
H 2.040 -0.760 -2.954
H -0.639 -1.315 0.806
H 1.236 -1.325 0.538
H 2.166 0.830 0.710
H 2.209 0.389 2.462
H 1.435 1.913 1.949

Product (Å), at -0.86 eV:
C -2.116 0.354 -0.450
C -0.873 -0.442 -0.168
C -0.027 -0.788 -1.104
N 0.736 -1.182 -1.986
C 1.893 -0.449 -2.344
O 2.800 -0.220 -1.594
C -0.557 -0.802 1.263
O -0.345 0.338 2.068
C 0.877 0.984 1.772
H -2.215 0.590 -1.506
H -2.999 -0.206 -0.135
H -2.095 1.284 0.118
H 1.900 -0.179 -3.406
H -1.414 -1.313 1.702
H 0.309 -1.468 1.303
H 0.879 1.405 0.763
H 1.718 0.291 1.857
H 0.992 1.784 2.497

Bond lengths, start to saddle to product (Å; atoms in order): O6–C7 1.43, 2.46, 4.45; C2–C7 3.48, 2.76, 1.51


C=C=NC(C)(C)C(C)=O → C=C(C)C(C)=O.CC#N

Reactant (Å):
C -0.949 -0.476 -3.056
C -0.717 -0.013 -1.849
N -0.568 0.486 -0.746
C 0.385 -0.036 0.248
C 1.532 0.973 0.343
C 0.908 -1.422 -0.086
C -0.314 -0.038 1.617
C -1.450 0.921 1.838
O 0.092 -0.769 2.493
H -0.373 -0.113 -3.892
H -1.713 -1.221 -3.212
H 2.211 0.679 1.141
H 2.077 0.991 -0.600
H 1.154 1.974 0.542
H 1.568 -1.763 0.705
H 1.453 -1.396 -1.029
H 0.088 -2.133 -0.178
H -2.321 0.589 1.275
H -1.681 0.957 2.898
H -1.199 1.911 1.460

Transition state (Å), 1.48 eV above it:
C -0.976 -1.711 -2.100
C -1.362 -0.513 -1.556
N -1.367 0.461 -0.890
C 0.552 0.091 0.215
C 1.148 1.389 -0.233
C 1.085 -1.139 -0.253
C -0.315 0.031 1.434
C -0.730 1.328 2.074
O -0.659 -1.044 1.886
H -0.546 -1.710 -3.090
H -1.497 -2.604 -1.784
H 2.025 1.619 0.379
H 1.479 1.312 -1.267
H 0.447 2.213 -0.156
H 1.047 -1.946 0.472
H 2.026 -1.056 -0.789
H 0.313 -1.563 -1.105
H -1.301 1.920 1.360
H -1.336 1.112 2.948
H 0.146 1.907 2.366

Product (Å), at -0.59 eV:
C -1.817 -1.592 -1.532
C -1.826 -0.144 -1.370
N -1.818 1.003 -1.228
C 1.197 0.076 0.202
C 1.504 1.487 -0.204
C 1.887 -0.979 -0.243
C 0.073 -0.177 1.166
C -0.468 0.996 1.934
O -0.387 -1.295 1.313
H -1.695 -1.846 -2.581
H -2.753 -2.007 -1.167
H 1.783 2.095 0.655
H 2.326 1.507 -0.916
H 0.633 1.951 -0.668
H 1.627 -1.976 0.086
H 2.716 -0.860 -0.927
H -1.000 -2.004 -0.946
H -0.903 1.712 1.235
H -1.228 0.652 2.628
H 0.332 1.504 2.474

Bond lengths, start to saddle to product (Å; atoms in order): N3–C4 1.47, 2.24, 3.46; C6–H17 1.09, 1.23, 3.14; C1–H17 3.48, 1.63, 1.09